Partners for C=NCC: lowest calculated barriers found (electronic energies, gas phase; reactants and products apart; ±0.4 kcal/mol)

barrier and reaction energy in kcal/mol
borane → BCCN=C.[H][H]   18.6   2.7
hydroxyborane → CCNCBO   32.2   -27.4
dimethylborane → C.C=NC(C)BC   35.4   -0.4
ethanol → CCNCOCC   39.5   -15.7
silane → CCN(C)[SiH3]   47.3   -36.0